Calculated relative energies of isomers, kJ/mol (gas phase, electronic energies; best shapes found; machine-learned potential, ±2 kJ/mol)

| isomer | energy |
|---|---|
| C1CO[SiH](C2CC2)C1 | 0 |
| C1CO[SiH2][C@@H]2C[C@@H]2C1 | 23 |
| C=CCO[SiH2]C1CC1 | 110 |

| isomer | energy |
|---|---|
| C[SiH2]O[SiH2]c1cccs1 | 0 |
| [SiH3]CO[SiH]1C=CC=CS1 | 192 |
| [SiH3]CO[SiH2]c1cccs1 | 228 |
| C1=CSC2(C1)[SiH2]CO[SiH2]2 | 241 |
| C1=C[C@@H]2[SiH2]OC[SiH2][C@@H]1S2 | 387 |

| isomer | energy |
|---|---|
| C[SiH](F)OCCF | 0 |
| CCO[SiH](F)CF | 39 |
| FCCOC[SiH2]F | 228 |
| FCCO[SiH2]CF | 284 |

| isomer | energy |
|---|---|
| CCC(N)CCC(=O)O | 0 |
| NC1CCC(O)(O)CC1 | 11 |
| N[C@@H]1CC[C@@](O)(CO)C1 | 57 |
| CCC(O)(O)C/C=C\N | 77 |
| CCC(O)(O)CCC=N | 83 |

| isomer | energy |
|---|---|
| CNc1cc[nH]n1 | 0 |
| CNC1=NN=CC1 | 63 |
| CNC1=CCN=N1 | 97 |
| C/N=C1/CCN=N1 | 101 |

| isomer | energy |
|---|---|
| CO[SiH2]ON=O | 0 |
| CO[SiH2][N+](=O)[O-] | 75 |
| CO/[SiH]=[N+](\[O-])O | 217 |